Calculated reactions, lowest barriers found (electronic energies, gas phase; relative to separate molecules; products apart, ions in contact; machine-learned potential)

Start: C/C=C(C)/C(Cl)=C(\C)N

| product | reaction energy (kcal/mol) | barrier (kcal/mol) |
|---|---|---|
| CC1=C(Cl)[C@](C)(N)[C@H]1C | 7 ± 1 | 35 ± 1 |
| C=C(N)/C(Cl)=C(/C)CC | 4 ± 1 | 40 ± 1 |
| C=C/C(C)=C(\Cl)C(C)N | 6 ± 1 | 96 ± 1 |

Start: C=C=C(F)C/N=C/N

| product | reaction energy (kcal/mol) | barrier (kcal/mol) |
|---|---|---|
| C=C1[C@H](N)N2C[C@@]12F | 9 ± 1 | 39 ± 1 |
| C=C=C(F)CNC=N | 0 ± 1 | 49 ± 1 |
| C=NC(N)CC#CF | 24 ± 1 | 50 ± 1 |
| C=C/C(F)=C/N=C/N | -22 ± 1 | 59 ± 1 |
| C=CC1(F)CN1C=N | -3 ± 1 | 64 ± 1 |
| C=C=C=C/N=C/N.F | 13 ± 1 | 71 ± 1 |

Start: C=C/N=C(/C)Cl.C=NC(C)(C)O

| product | reaction energy (kcal/mol) | barrier (kcal/mol) |
|---|---|---|
| C=CNC(C)(Cl)OC(C)(C)N=C | -5 ± 1 | 45 ± 1 |
| C=NC(C)(C)OC(C)/N=C(/C)Cl | -16 ± 1 | 51 ± 1 |
| CC(C)=NCC(CO)/N=C(/C)Cl | -23 ± 1 | 61 ± 1 |

Start: NC(N)C(=O)C(O)Br

| product | reaction energy (kcal/mol) | barrier (kcal/mol) |
|---|---|---|
| NC([NH3+])C(=O)C=O.[Br-] | 1 ± 1 | 9 ± 1 |
| Br.NC(N)C(=O)C=O | 19 ± 1 | 37 ± 1 |
| N.N=CC(=O)C(O)Br | 16 ± 1 | 54 ± 1 |
| N[C@H]1N[C@]1(O)[C@@H](O)Br | 18 ± 1 | 64 ± 1 |

Start: [BH3-]N(C#[NH+])CCC

| product | reaction energy (kcal/mol) | barrier (kcal/mol) |
|---|---|---|
| BN(C=N)CCC | -40 ± 1 | 17 ± 1 |
| C=CC.[BH3-]N=C=[NH2+] | 17 ± 1 | 49 ± 1 |
| BN=C=N.CCC | -19 ± 1 | 66 ± 1 |
| [BH3-]/[N+](C=N)=C/CC | -4 ± 1 | 73 ± 1 |
| [BH3-]N=C=[NH+]CCC | -2 ± 1 | 73 ± 1 |
| [BH3-]N1CCCC1=[NH2+] | -37 ± 1 | 79 ± 1 |

Start: CCOC(N=N)NC

| product | reaction energy (kcal/mol) | barrier (kcal/mol) |
|---|---|---|
| CCO[CH-][NH2+]C.N#N | 11 ± 1 | 28 ± 1 |
| CCO.N#N.[CH]NC | 2 ± 1 | 43 ± 1 |
| CC=O.CN/C=N\N | 1 ± 1 | 51 ± 1 |
| C/N=C\N=N.CCO | 17 ± 1 | 60 ± 1 |
| CC.CNC=O.N#N | -63 ± 1 | 66 ± 1 |

Start: CC1(NN)OCC=CS1

| product | reaction energy (kcal/mol) | barrier (kcal/mol) |
|---|---|---|
| C/C(=N\N)OCCC=S | 5 ± 1 | 29 ± 1 |
| C/C(=N\N)S/C=C\CO | 5 ± 1 | 49 ± 1 |
| C[C@]12NN[C@H](CCO1)S2 | -12 ± 1 | 58 ± 1 |

Start: CSSN(C)O.O=c1occ(CF)o1

| product | reaction energy (kcal/mol) | barrier (kcal/mol) |
|---|---|---|
| CSSN(C)OC1(O)OC=C(CF)O1 | 1 ± 1 | 40 ± 1 |
| CSSN(C)OC1(CF)COC(=O)O1 | -24 ± 1 | 42 ± 1 |
| CSSN(C)O[C@H]1OC(=O)O[C@@H]1CF | -25 ± 1 | 53 ± 1 |

Start: N=NC1(N=C=O)CN1

| product | reaction energy (kcal/mol) | barrier (kcal/mol) |
|---|---|---|
| C=[NH+]/C(N=C=O)=N\[NH-] | 6 ± 1 | 40 ± 2 |
| O=C=NC1=NNNC1 | -11 ± 1 | 41 ± 2 |
| N=C/C(N=C=O)=N\N | -21 ± 1 | 45 ± 2 |
| C=N/C(N=C=O)=N\N | -19 ± 1 | 45 ± 1 |
| N#CO.N=NC1=NC1 | 59 ± 1 | 59 ± 1 |

Start: C=C=C(F)PC(C)(C)N

| product | reaction energy (kcal/mol) | barrier (kcal/mol) |
|---|---|---|
| C=CC(F)=P.CC(C)=N | -1 ± 1 | 36 ± 1 |
| C=[C-]/C(F)=P/C(C)(C)[NH3+] | 28 ± 1 | 39 ± 1 |
| C=C/C(F)=P/C(C)(C)N | -18 ± 1 | 42 ± 1 |
| C=C(C)N.C=CC(F)=P | 2 ± 1 | 46 ± 1 |
| C=C=C=PC(C)(C)N.F | 8 ± 1 | 58 ± 1 |

Start: S=C=C1C2CN12

| product | reaction energy (kcal/mol) | barrier (kcal/mol) |
|---|---|---|
| C=CN=C=C=S | -27 ± 2 | 22 ± 2 |
| C=NC=C=C=S | -32 ± 1 | 23 ± 2 |
| [S+]#CC1=CC[N-]1 | 16 ± 2 | 31 ± 2 |
| S=C=CC1=NC1 | -29 ± 1 | 45 ± 1 |

Start: C=NCNN=S.CN1CC=C1N

| product | reaction energy (kcal/mol) | barrier (kcal/mol) |
|---|---|---|
| C=NC/N=N/S[C@H]1CN(C)[C@@H]1N | -24 ± 1 | 25 ± 2 |
| CN1C=CC1(N)CNCNN=S | -21 ± 1 | 43 ± 1 |
| CN1C=CC1(N)N(C)CNN=S | -17 ± 1 | 49 ± 1 |